Calculated reaction energies (gas phase, electronic energies; reactants and products apart; closed-shell steps only; machine-learned potential)

Start: Cc1cnoc(=N)c1C
- C/C(C#N)=C(C)/C=N\O: ΔE 9.2 ± 0.6 kcal/mol
- CC1=C(C)C(=N)OC1=N: ΔE -41.1 ± 0.6 kcal/mol
- C=C1C(=N)ONC=C1C: ΔE 17.3 ± 0.6 kcal/mol
- C/C(C#N)=C(\C)CN=O: ΔE 24.8 ± 0.6 kcal/mol
- C=C1C=NOC(N)=C1C: ΔE 6.8 ± 0.6 kcal/mol
- C/C=C(C)/C=N\OC#N: ΔE 31.3 ± 0.6 kcal/mol


Start: Cc1ccc(F)o1.N=CCSCO
- C=C1OC(F)=C[C@H]1[C@@H](N)CSCO: ΔE -3.8 ± 0.9 kcal/mol
- CC1=CCC(F)(C(=N)CSCO)O1: ΔE -23.2 ± 0.9 kcal/mol


Start: CC[C@H](C=N)[C@H](C)Cl
- C/C=C(/C=N)CC.Cl: ΔE 13.8 ± 0.6 kcal/mol
- C=C.CC(Cl)/C=C\N: ΔE 26.2 ± 0.6 kcal/mol
- CC/C(=C\N)C(C)Cl: ΔE -0.2 ± 0.6 kcal/mol
- CC/C(=C/N)C(C)Cl: ΔE 0.0 ± 0.6 kcal/mol
- C#N.CCCC(C)Cl: ΔE 8.3 ± 0.6 kcal/mol


Start: C1=C2NCCC12.N=C=C=COO
- N#C/C(=C/OO)[C@]12C[C@H]1CCN2: ΔE -106.4 ± 0.8 kcal/mol
- N=C(C#COO)[C@H]1[C@@H]2CCN[C@@H]21: ΔE -62.0 ± 0.8 kcal/mol


Start: C=C[C@H](CC)[C@@H]1N[C@H]1O
- C=C[C@H](CC)[C@H](N)C=O: ΔE -17.6 ± 0.6 kcal/mol
- C/C=C\CC.OC1C=N1: ΔE 31.3 ± 0.6 kcal/mol
- C=CC(CC)CNC=O: ΔE -31.9 ± 0.6 kcal/mol
- C/C=C\[C@@H]1N[C@H]1O.C=C: ΔE 26.2 ± 0.6 kcal/mol
- C=C[C@H](CC)[C@H]1C=N1.O: ΔE 23.6 ± 0.6 kcal/mol
- C=CC(CC)C1=CN1.O: ΔE 53.5 ± 0.6 kcal/mol


Start: C[C@H]1C[C@@](C)(F)[C@@H](C)[C@H]2C[C@H]21
- C=C1C[C@H](C)[C@](C)(F)C[C@@H]1C: ΔE -9.7 ± 0.8 kcal/mol
- C=C1C[C@@H](C)C[C@@](C)(F)[C@H]1C: ΔE -10.5 ± 0.8 kcal/mol


Start: C[C@H]1SC2=C[C@H]1[C@@](F)(C=N)O2
- C[C@@H]1[C@H]2C(=S)O[C@](F)(C=N)[C@@H]12: ΔE -66.1 ± 0.8 kcal/mol
- C[C@H]1SC(=O)[C@@H]2[C@H]1[C@@]2(F)C=N: ΔE -72.7 ± 0.8 kcal/mol


Start: C/C=C\C1COCC1=O
- C=C(/C=C\C)C(=O)CO: ΔE 3.6 ± 0.4 kcal/mol
- C[C@H]1C=C2COC[C@@H]2O1: ΔE 8.8 ± 0.4 kcal/mol
- C/C=C\C1COC=C1O: ΔE 13.0 ± 0.4 kcal/mol
- C/C=C\C(C=O)C(C)=O: ΔE -3.9 ± 0.4 kcal/mol


Start: CON1C(=O)CC1C
- C=CC.CON=C=O: ΔE 27.5 ± 0.6 kcal/mol
- C=CC/C(O)=N/OC: ΔE 1.0 ± 0.6 kcal/mol
- C=O.CC1CC(O)=N1: ΔE -7.9 ± 0.6 kcal/mol
- C/C=N\OC.C=C=O: ΔE 23.7 ± 0.6 kcal/mol


Start: CCOC[SiH](O)C(C)C
- CCO[SiH](O)CC(C)C: ΔE -41.0 ± 0.6 kcal/mol
- CCC.CCOC[SiH]=O: ΔE 42.8 ± 0.6 kcal/mol
- C=C.CC(C)[SiH](O)CO: ΔE 19.8 ± 0.6 kcal/mol
- COCC[SiH](O)C(C)C: ΔE -2.9 ± 0.6 kcal/mol
- C=O.CC.CC(C)=[SiH]O: ΔE 60.5 ± 0.6 kcal/mol
- CC(C)[Si](C)=O.CCO: ΔE 18.4 ± 0.6 kcal/mol


Start: C=CC(P)C#N.SC1CN1CCl
- C[C@H](S[C@H]1CN1CCl)[C@@H](P)C#N: ΔE -28.5 ± 0.8 kcal/mol
- C=C[C@H](P)C(=N)S[C@@H]1CN1CCl: ΔE -10.0 ± 0.8 kcal/mol
- C=C[C@H](C#N)PN(CCl)[C@H](C)S: ΔE -46.0 ± 0.8 kcal/mol


Start: C#CC#CC1(OCC)CO1
- C#CC#CC(C=O)OCC: ΔE -14.2 ± 0.4 kcal/mol
- C#CC=C=C1CO1.CC=O: ΔE 22.4 ± 0.4 kcal/mol
- C#CC#CC1(O)CO1.C=C: ΔE 18.9 ± 0.4 kcal/mol
- CCOC=C=C=C=C1CO1: ΔE 14.6 ± 0.4 kcal/mol